Substituent effects on [R]C#C with ethanol (addition), computed (electronic energies, gas phase; relative to separate molecules; lowest routes found; from a machine-learned potential)

R = oxiranyl: C#CC1CO1.CCO → C=C(OCC)C1CO1

| R | barrier (kJ/mol) | reaction energy (kJ/mol) |
|---|---|---|
| dimethylamino | 161 ± 3 | -170 ± 2 |
| formyl | 166 ± 1 | -164 ± 1 |
| hydroxy | 167 ± 1 | -206 ± 1 |
| oxiranyl | 187 ± 1 | -156 ± 1 |
| hydroxymethyl | 192 ± 1 | -156 ± 1 |
| 4-cyanophenyl | 192 ± 4 | -146 ± 4 |
| H | 196 ± 1 | -147 ± 1 |
| isopropenyl | 198 ± 1 | -147 ± 1 |
| cyclobutyl | 203 ± 2 | -145 ± 2 |